Isomers, calculated energies in kJ/mol (gas phase, electronic energies; best shapes found; ±1.6 kJ/mol)

CC#CC(O)/C=C\P(C)C  0
C/C=C1/OC1/C=C\P(C)C  14
C=C=C1[C@@H](CP(C)C)[C@H]1O  67

---

C[SiH](Br)C=N  0
N=CC[SiH2]Br  14
N=C[SiH2]CBr  168
BrC[SiH]1CN1  172
N/C=[SiH]/CBr  246